Reactions found by calculation (electronic energies, gas phase; reactants and products apart; closed-shell steps only; from a machine-learned potential)

C1=C(OC[N:2]=[NH:1])OO1.C=COC(=[CH2:3])[CH3:4]>>C=COC([CH2:3][N:2](COC1=COO1)[NH2:1])=[CH2:4]
broken C4–H5; formed N1–H5, N2–C3
ΔE -15 ± 1 kcal/mol   barrier 35 ± 1 kcal/mol

CC(C)(C)/[CH:1]=C/[CH2:2][P:3](C)[CH3:4]>>CC(C)(C)[CH2:1]C=[CH2:2].C[P:3]=[CH2:4]
broken C2–P3, C4–H5; formed C1–H5
ΔE +33 ± 1 kcal/mol   barrier 51 ± 1 kcal/mol

O=C(CCF)[CH:1]1[CH2:2][CH2:3][CH2:4]1>>O=C(CCF)[CH:1]=[CH2:4].[CH2:2]=[CH2:3]
broken C1–C2, C3–C4
ΔE +22 ± 1 kcal/mol   barrier 59 ± 2 kcal/mol

O=C(C1CCC1)[CH2:1][CH2:2][F:3]>>O=C(C1CCC1)[CH:1]=[CH2:2].[FH:3]
broken C1–H4, C2–F3; formed F3–H4
ΔE +12 ± 1 kcal/mol   barrier 61 ± 1 kcal/mol

FCCC(=[O:1])[CH:2]1C[CH2:4][CH2:3]1>>FCC/C([OH:1])=[CH:2]/C[CH:4]=[CH2:3]
broken C2–C3, C4–H5; formed O1–H5
ΔE +6 ± 1 kcal/mol   barrier 62 ± 2 kcal/mol

FC[CH2:1]C(C1CCC1)=[O:2]>>FC/[CH:1]=C(\C1CCC1)[OH:2]
broken C1–H3; formed O2–H3
ΔE +11 ± 1 kcal/mol   barrier 66 ± 1 kcal/mol

FCCC(=[O:1])[CH:2]1CCC1>>FCCC([OH:1])=[C:2]1CCC1
broken C2–H3; formed O1–H3
ΔE +11 ± 1 kcal/mol   barrier 73 ± 1 kcal/mol

O=[C:1](C1CCC1)[CH2:2][CH2:3]F>>F[CH:3]=[CH2:2].O=[CH:1]C1CCC1
broken C1–C2, C3–H4; formed C1–H4
ΔE +30 ± 1 kcal/mol   barrier 83 ± 1 kcal/mol